Substitution at oxygen: 6 computed examples (gas phase, electronic energies; reactants and products apart; machine-learned potential, ±0.6 kcal/mol)

(barrier, reaction energy; kcal/mol)
C=[N+](C)[O-].OCCCS → C=NC.O=[SH]CCCO: 49.0, -8.9
C#CCCS.C=[O+][O-] → C#CCC[SH]=O.C=O: 10.3, -69.9
C=[N+](C)[O-].SCCCl → C=NC.O=[SH]CCCl: 48.6, -7.7
C=[N+](C)[O-].CS(=O)CS → C=NC.CS(=O)C[SH]=O: 52.3, -9.6
C#[N+][O-].SCS → C#N.O=[SH]CS: 50.6, -29.4
C=[N+](C)[O-].FC(F)CS → C=NC.O=[SH]CC(F)F: 52.0, -7.2